Isomers, calculated energies in kJ/mol (gas phase, electronic energies; best shapes found; ±2 kJ/mol)

N=CN(N)C(O)C=O  0
N=CO/C(CO)=N\N  10
N=COC(C=O)NN  21
N=COC(CO)N=N  41
N=CO[C@@H]1[C@H](O)N1N  106
N=CO[C-]1C(O)N1[NH3+]  328